Calculated reaction energies (gas phase, electronic energies; products apart; from a machine-learned potential, ±0.7 kcal/mol)

reactant: CC[Si](N)(CP)C[C:2](=[CH2:1])[Br:3]
product: CC[Si](N)(CP)C[C:2]#[CH:1].[BrH:3]
bonds: broken C1–H4, C2–Br3; formed Br3–H4
reaction energy: 32 kcal/mol

reactant: C=[C:1]([Br:2])[CH2:3][Si](N)(CC)CP
product: C=[C:1]=[CH:3][Si](N)(CC)CP.[BrH:2]
bonds: broken C1–Br2, C3–H4; formed Br2–H4
reaction energy: 29 kcal/mol

reactant: C=C(Br)C[Si:1](N)(CC)[CH2:2][PH2:3]
product: C=C(Br)C[SiH:1](N)CC.[CH2:2]=[PH:3]
bonds: broken Si1–C2, P3–H4; formed Si1–H4
reaction energy: 37 kcal/mol

reactant: CC[Si](N)(C[C:2](Br)=[CH2:1])C[PH2:3]
product: CC[Si@]1(N)C[C@H:2](Br)[CH2:1][PH:3]C1
bonds: broken P3–H4; formed C1–P3, C2–H4
reaction energy: -24 kcal/mol

reactant: C=C(Br)[CH2:1][Si:2](N)(CC)[CH2:3]P
product: C=C(Br)[CH3:1].CC/[Si:2](N)=[CH:3]/P
bonds: broken C1–Si2, C3–H4; formed C1–H4
reaction energy: 47 kcal/mol